Loss of ketene, calculated barrier and reaction energy (gas phase, no zero-point energy; products apart; closed-shell steps only; from a machine-learned potential)

(barrier, reaction energy; kJ/mol)
CC#C[SiH2]COC(C)=O>>C=C=O.CC#C[SiH2]CO  325 ± 3  176 ± 3
NC(=O)C[SiH2]CCO>>C=C=O.N[SiH2]CCO  178 ± 2  114 ± 2
N#C[SiH2]CC(=O)O>>C=C=O.N#C[SiH2]O  159 ± 2  60 ± 2
C[SiH2]CC(C)=O>>C=C=O.C[SiH2]C  373 ± 2  119 ± 2
O=C(O)C[SiH2]CF>>C=C=O.O[SiH2]CF  182 ± 2  66 ± 2
C=COC(=C=C(C)N)CC>>C=C=O.CCC#CC(C)N  190 ± 3  45 ± 3
C[SiH2]CC(=O)O>>C=C=O.C[SiH2]O  193 ± 2  66 ± 2
N[SiH2]CC=O>>C=C=O.N[SiH3]  238 ± 1  138 ± 1
CC(=O)OC[SiH2]P(C)C>>C=C=O.CP(C)[SiH2]CO  327 ± 3  174 ± 3
CC(=O)OC[SiH2]c1ccc(Cl)cc1>>C=C=O.OC[SiH2]c1ccc(Cl)cc1  332 ± 4  179 ± 4
O=CCN=C=[NH+][B-](F)(F)F>>C=C=O.N#C[NH2+][B-](F)(F)F  299 ± 3  73 ± 3
NC(=O)C[SiH2]Br>>C=C=O.N[SiH2]Br  164 ± 2  101 ± 2